Isomers by computed energy, kcal/mol (gas phase, electronic energies; best shapes found; ±0.6 kcal/mol)

isomer,energy
CCC1=CSCC=N1,0.0
C1CSC2CCC2=N1,10.7
C1=C2NCCSC2C1,17.7
C=C/N=C1/CCC1S,26.2
SCC/N=C1\C=CC1,30.2
C=C=NCCSC=C,34.5
S=CCNC1=CCC1,34.6